Calculated relative energies of isomers, kcal/mol (gas phase, no zero-point energy; best shapes found)

isomer,energy
CC#C/C(NCC)=[NH+]/[S-],0.0
CC1NC23N[S+]2[C-]3C1C,4.4 ± 0.6
CC#C/C(NCC)=[NH+]\[S-],11.6 ± 0.6
CC#CC1(NCC)NS1,19.0 ± 0.6
C=C=[C-]C1(NCC)[NH2+]S1,77.2 ± 0.6

isomer,energy
CC1CC=C1C(=O)Br,0.0
C[C@@H]1C[C@@H](Br)C1=C=O,10.7 ± 0.6
O=C[C@@]12C[C@@H]1C[C@H]2Br,15.3 ± 0.6
C=CCC(Br)C#CO,38.6 ± 0.6

isomer,energy
CC(=C=C=O)C[SiH2]O,0.0
CC1(C(O)=C=O)C[SiH2]1,52.5 ± 0.6
C[C@@]1([C@H](O)C#[O+])C[SiH-]1,89.5 ± 2.1

isomer,energy
CC[C@@]1(O)C[C@](C)(S)SN1,0.0
CCC(=O)CC(C)(S)SN,2.7 ± 0.7
CC[C@@]1(O)C[C@](C)(SN)S1,3.9 ± 0.7
CC[C@@]1(O)C[C@@](C)(SN)S1,7.8 ± 0.7